Lowest calculated barriers found (gas phase, no zero-point energy; relative to separate molecules; ±2 kJ/mol)

Reactions of C/N=C/CF.C=P

| product | reaction energy (kJ/mol) | barrier (kJ/mol) |
|---|---|---|
| CPN(C)/C=C\F | -117 | 82 |
| C=NC(CF)CP | -105 | 86 |
| C=NC(CF)PC | -115 | 89 |
| CPN(C)/C=C/F | -119 | 95 |
| C=PN(C)CCF | -131 | 126 |

* * *

Reactions of C/N=C/[SiH3].C=P

| product | reaction energy (kJ/mol) | barrier (kJ/mol) |
|---|---|---|
| C=NC([SiH3])PC | -129 | 70 |
| C/N=C/[SiH2]CP | -149 | 149 |

* * *

Reactions of C=NCO.C=P

| product | reaction energy (kJ/mol) | barrier (kJ/mol) |
|---|---|---|
| CPC/N=C/O | -180 | 52 |
| O/C=N/CCP | -167 | 70 |
| C=PCNCO | -94 | 108 |
| C=NCOPC | -154 | 120 |
| C=NCCPO | -196 | 160 |

* * *

Reactions of C/N=C/c1ccco1.C=P

| product | reaction energy (kJ/mol) | barrier (kJ/mol) |
|---|---|---|
| C/N=C/[C@@]12C=C[C@@H](O1)PC2 | -74 | 41 |
| CN1C=C2OC=CC2CP1 | -109 | 50 |
| CN1C=C2OC=CC2PC1 | -68 | 67 |
| C=NC(PC)c1ccco1 | -94 | 88 |
| C=PC1C=CO/C1=C/NC | -13 | 117 |
| CN=C=C1OC=CC1PC | 20 | 153 |